Calculated barriers for different R in [R]C1=CC1 with acetic acid (addition) (gas phase, electronic energies; relative to separate molecules; lowest routes found; ±0.5 kcal/mol)

R = dimethylphosphino: CC(=O)O.CP(C)C1=CC1 → C=C(O)O[C@@H]1C[C@H]1P(C)C

R,barrier / kcal/mol,reaction energy / kcal/mol
acetoxy,40,-15
fluoromethyl,38,-14
methyl,40,-12
formyl,35,-15
cyanomethyl,39,-13
isopropyl,40,-9
dimethylphosphino,38,-11
fluoro,42,-15